Isomers, calculated energies in kcal/mol (electronic energies, gas phase; best shapes found; from a machine-learned potential, ±0.6 kcal/mol)

| isomer | energy |
|---|---|
| Br[C@H]1C[C@H]2C[C@@H]1SCS2 | 0.0 |
| Br[C@]12CC[C@H](C1)SCS2 | 1.2 |
| SCSC1CC=C(Br)C1 | 18.4 |

---

| isomer | energy |
|---|---|
| C=CC/C=C(/[SiH3])CCC | 0.0 |
| C=CC/C=C(\[SiH3])CCC | 0.6 |
| CC/C=C(\[SiH3])[C@H]1C[C@H]1C | 4.3 |